Easiest reactions found, calculated (electronic energies, gas phase; products apart; closed-shell steps only; from a machine-learned potential)

Reactant: CC(=O)CC1CCCC1
Product: C1=CCCC1.C=C(C)O
Barrier: 266 ± 2 kJ/mol
Reaction energy: +136 ± 2 kJ/mol

Reactant: CC(=O)CC1CCCC1
Product: C[C@H](O)C[C@@H]1C=CCC1
Barrier: 287 ± 2 kJ/mol
Reaction energy: +57 ± 2 kJ/mol

Reactant: CC(=O)CC1CCCC1
Product: C=C(O)CC1CCCC1
Barrier: 291 ± 2 kJ/mol
Reaction energy: +48 ± 2 kJ/mol

Reactant: CC(=O)CC1CCCC1
Product: C/C(O)=C/C1CCCC1
Barrier: 301 ± 2 kJ/mol
Reaction energy: +43 ± 2 kJ/mol

Reactant: CC(=O)CC1CCCC1
Product: C[C@]1(O)C[C@@H]2CCC[C@@H]21
Barrier: 341 ± 8 kJ/mol
Reaction energy: +59 ± 2 kJ/mol

Reactant: CC(=O)CC1CCCC1
Product: C[C@]1(O)C[C@H]2CC[C@@H]1C2
Barrier: 345 ± 2 kJ/mol
Reaction energy: 0 ± 2 kJ/mol

Reactant: CC(=O)CC1CCCC1
Product: C.O=C=CC1CCCC1
Barrier: 371 ± 2 kJ/mol
Reaction energy: +111 ± 2 kJ/mol

Reactant: CC(=O)CC1CCCC1
Product: C=C=O.CC1CCCC1
Barrier: 383 ± 2 kJ/mol
Reaction energy: +118 ± 2 kJ/mol

Reactant: CC(=O)CC1CCCC1
Product: CCCC/C=C\C(C)=O
Barrier: 391 ± 2 kJ/mol
Reaction energy: +61 ± 2 kJ/mol

Reactant: CC(=O)CC1CCCC1
Product: C1C[C@H]2C[C@H]2C1.CC=O
Barrier: 417 ± 8 kJ/mol
Reaction energy: +141 ± 2 kJ/mol

Reactant: CC(=O)CC1CCCC1
Product: CC(=O)[C@H]1CC[C@@H](C)C1
Barrier: 423 ± 2 kJ/mol
Reaction energy: -7 ± 2 kJ/mol